Computed reactant, transition state and product (electronic energies, gas phase; ±3 kJ/mol)

CCCC(F)(Cl)C(N)=C=C=O → CCCC(F)(Cl)C(=N)C=C=O ([1,3] hydrogen shift)

Start (Å)
C 2.451 -1.520 0.657
C 1.762 -0.166 0.559
C 0.288 -0.330 0.217
C -0.466 0.977 0.044
F 0.166 1.744 -0.882
Cl -0.448 1.917 1.577
C -1.905 0.728 -0.410
N -2.774 0.430 0.576
C -2.238 0.671 -1.714
C -1.590 0.855 -2.822
O -1.172 0.979 -3.903
H 3.509 -1.404 0.883
H 2.367 -2.070 -0.279
H 2.005 -2.130 1.443
H 2.242 0.442 -0.206
H 1.860 0.371 1.503
H -0.226 -0.915 0.980
H 0.181 -0.864 -0.731
H -3.728 0.266 0.309
H -2.576 0.706 1.520

Saddle point (Å), 182 kJ/mol above the start
C 2.869 -0.632 0.716
C 1.794 0.442 0.622
C 0.436 -0.176 0.329
C -0.669 0.835 0.083
F -0.322 1.638 -0.967
Cl -0.904 1.889 1.505
C -1.968 0.149 -0.267
N -2.994 -0.049 0.518
C -2.285 -0.482 -1.481
C -1.686 -0.597 -2.631
O -1.246 -0.768 -3.696
H 3.841 -0.194 0.936
H 2.954 -1.183 -0.221
H 2.639 -1.349 1.504
H 2.044 1.151 -0.167
H 1.747 1.005 1.554
H 0.120 -0.829 1.145
H 0.488 -0.789 -0.574
H -3.416 -0.675 -0.589
H -3.038 0.343 1.452

Product (Å), -31 kJ/mol from the start
C 2.762 -0.791 0.804
C 1.751 0.327 0.598
C 0.349 -0.237 0.417
C -0.716 0.798 0.105
F -0.342 1.491 -1.024
Cl -0.860 1.986 1.419
C -2.068 0.135 -0.162
N -2.925 -0.137 0.739
C -2.317 -0.307 -1.527
C -1.598 -0.012 -2.599
O -1.019 0.193 -3.576
H 3.768 -0.394 0.930
H 2.773 -1.471 -0.048
H 2.521 -1.375 1.693
H 2.018 0.918 -0.279
H 1.762 1.004 1.453
H 0.030 -0.780 1.308
H 0.338 -0.947 -0.414
H -3.197 -0.908 -1.705
H -2.627 0.236 1.639

Changing bonds at start, saddle and product (Å; atoms numbered as listed): N8–H19 1.00, 1.34, 2.58; C9–H19 2.55, 1.45, 1.08